Calculated reactions (gas phase, no zero-point energy; products apart; machine-learned potential, ±0.5 kcal/mol)

reactant: C[C:1](/C=C/O)([OH:2])[Cl:3]
product: C[C:1](/C=C/O)=[O:2].[ClH:3]
bonds: broken C1-Cl3, O2-H4; formed Cl3-H4
barrier: 23.2 kcal/mol
reaction energy: 3.6 kcal/mol

reactant: C[C:1](O)(/C=[CH:3]/O)[Cl:2]
product: C/[C:1](O)=C\[CH:3](O)[Cl:2]
bonds: broken C1-Cl2; formed Cl2-C3
barrier: 29.0 kcal/mol
reaction energy: -0.2 kcal/mol

reactant: C[C:1](O)(/C=C/[OH:3])[Cl:2]
product: C/[C:1](O)=C/C=[O:3].[ClH:2]
bonds: broken C1-Cl2, O3-H4; formed Cl2-H4
barrier: 30.7 kcal/mol
reaction energy: -4.5 kcal/mol

reactant: CC(O)(Cl)/[CH:1]=C/[OH:2]
product: CC(O)(Cl)[CH2:1]C=[O:2]
bonds: broken O2-H3; formed C1-H3
barrier: 63.0 kcal/mol
reaction energy: -10.4 kcal/mol

reactant: C[C:1](Cl)(/C=C/[OH:3])[OH:2]
product: C/[C:1](Cl)=C/C=[O:3].[OH2:2]
bonds: broken C1-O2, O3-H4; formed O2-H4
barrier: 69.9 kcal/mol
reaction energy: 6.2 kcal/mol

reactant: O/C=C/[C:2](Cl)([CH3:1])[OH:3]
product: O/C=C/[C:2](Cl)=[CH2:1].[OH2:3]
bonds: broken C1-H4, C2-O3; formed O3-H4
barrier: 74.2 kcal/mol
reaction energy: 14.9 kcal/mol